Easiest reactions found, calculated (gas phase, no zero-point energy; products apart; closed-shell steps only; machine-learned potential)

{"reactant": "NCC1(Br)OCCO1", "reactions_kj_mol": [{"product": "Br.NC=C1OCCO1", "barrier": 117, "reaction_energy": 110, "error": 2, "type": "loss of hydrogen bromide"}, {"product": "NC1(CBr)OCCO1", "barrier": 194, "reaction_energy": -4, "error": 2}, {"product": "NCC(=O)OCCBr", "barrier": 217, "reaction_energy": -47, "error": 2}, {"product": "[O-]C1(Br)C[NH2+]CCO1", "barrier": 318, "reaction_energy": 121, "error": 2, "type": "[1,4] shift of a group"}, {"product": "N/C=C(\\Br)OCCO", "barrier": 330, "reaction_energy": 79, "error": 2}, {"product": "N/C=C(/Br)OCCO", "barrier": 340, "reaction_energy": 82, "error": 2}, {"product": "CC=O.NCC(=O)Br", "barrier": 346, "reaction_energy": 21, "error": 2, "type": "loss of acetaldehyde"}]}

{"reactant": "C=C1CC(=C)OCN1", "reactions_kj_mol": [{"product": "C=NC(=C)CC(C)=O", "barrier": 202, "reaction_energy": -7, "error": 2}, {"product": "C=C1CC(=O)CCN1", "barrier": 228, "reaction_energy": -78, "error": 2, "type": "[1,3] shift of a group"}, {"product": "C=NC(=C)CC(=C)O", "barrier": 233, "reaction_energy": 34, "error": 2}, {"product": "C=C=CC(=C)NCO", "barrier": 345, "reaction_energy": 95, "error": 2}, {"product": "C#CCC(=C)NCO", "barrier": 365, "reaction_energy": 107, "error": 2}]}

{"reactant": "CC(C)([OH2+])CO", "reactions_kj_mol": [{"product": "CC(CO)C[OH2+]", "barrier": 126, "reaction_energy": -1, "error": 1}]}

{"reactant": "C=CC(C)(ON)OCCC", "reactions_kj_mol": [{"product": "C/C=C(\\C)ON.CCC=O", "barrier": 185, "reaction_energy": 28, "error": 3}, {"product": "C/C=C(\\C)OCCC.N=O", "barrier": 186, "reaction_energy": 101, "error": 3}, {"product": "C=CC(=C)OCCC.NO", "barrier": 251, "reaction_energy": 59, "error": 3}, {"product": "C=C=C(C)OCCC.NO", "barrier": 289, "reaction_energy": 124, "error": 3}, {"product": "C=C=C(C)ON.CCCO", "barrier": 340, "reaction_energy": 135, "error": 3}]}